Calculated relative energies of isomers, kJ/mol (electronic energies, gas phase; best shapes found; machine-learned potential)

isomer,energy
CC(Br)CC(=O)CN,0
CC(CBr)C(=O)CN,4 ± 2
CC(CBr)/C(O)=C\N,50 ± 2
C[C@H](CBr)[C@@]1(O)CN1,93 ± 2

isomer,energy
CON1CC(C)OC1=O,0
CON1CCCOC1=O,23 ± 3
C=CCN(OC)C(=O)O,47 ± 3

isomer,energy
COc1ccc(N(CC#N)C(=O)O)cc1,0
COC1=C[C@H]2OC(=O)N(CC#N)[C@@H]2C=C1,132 ± 4
C=C=NC1C=C(OC)C=C/C1=N/C(=O)O,220 ± 4
C=C=NC1C=C(OC)C=C/C1=N\C(=O)O,226 ± 4

isomer,energy
O=C(Br)CCBr,0
O=C(CBr)CBr,37 ± 2
O/C(Br)=C\CBr,77 ± 2
O/C(Br)=C/CBr,78 ± 2

isomer,energy
CO[C@]1(C)OCN[C@@H]1O,0
C=N[C@H](O)[C@@](C)(O)OC,18 ± 3
COC(C)(C=O)OCN,54 ± 3

isomer,energy
C[C@]12C[C@H]1C[SiH2]C2=O,0
C=C1C=C(OC)[SiH2]C1,28 ± 2
CO/C=C1/CC=C[SiH2]1,47 ± 2
COC1=C2CC2C[SiH2]1,192 ± 2